Lowest calculated barriers found (gas phase, no zero-point energy; relative to separate molecules; ±3 kJ/mol)

**C[C@H]1C[C@H]1C#CC#N**

| product | reaction energy (kJ/mol) | barrier (kJ/mol) |
|---|---|---|
| C=CCC=C=CC#N | -7 | 171 |

**C=C(C)C(O)=S.N=C=C=COO**

| product | reaction energy (kJ/mol) | barrier (kJ/mol) |
|---|---|---|
| C=C(C)C(=O)SC(=N)/C=C/OO | -188 | 58 |